Calculated reaction path (electronic energies, gas phase; from a machine-learned potential, ±0.5 kcal/mol)

OCC1C=NCC1 → C1=CNCC1.C=O (loss of formaldehyde)

16
reactant, positions in Å
O -0.54 -0.61 -1.83
C -0.14 -1.46 -0.77
C 0.20 -0.68 0.51
C -1.01 0.08 0.98
N -1.01 1.34 0.79
C 0.29 1.72 0.20
C 1.19 0.48 0.27
H -1.33 -0.14 -1.56
H -0.91 -2.20 -0.55
H 0.75 -1.98 -1.12
H 0.54 -1.39 1.26
H -1.89 -0.40 1.40
H 0.11 2.05 -0.82
H 0.69 2.57 0.76
H 1.88 0.55 1.11
H 1.77 0.34 -0.64

16
transition state, 46.2 kcal/mol above the reactant
O -0.88 -0.35 -1.64
C -0.39 -1.33 -0.95
C 0.31 -0.69 0.74
C -0.91 -0.05 0.98
N -1.04 1.09 0.28
C 0.35 1.57 0.03
C 1.29 0.38 0.30
H -1.31 0.60 -0.74
H -1.06 -2.13 -0.62
H 0.60 -1.69 -1.23
H 0.62 -1.58 1.26
H -1.80 -0.55 1.34
H 0.42 1.92 -1.00
H 0.55 2.41 0.70
H 2.00 0.60 1.10
H 1.85 0.07 -0.58

16
product, 21.9 kcal/mol relative to the reactant
O -1.49 -0.28 -2.13
C -0.87 -1.28 -1.87
C 0.49 -0.68 1.21
C -0.76 -0.23 1.01
N -0.80 1.07 0.51
C 0.56 1.35 0.01
C 1.46 0.43 0.85
H -1.52 1.22 -0.19
H -1.35 -2.16 -1.42
H 0.21 -1.36 -2.07
H 0.75 -1.60 1.71
H -1.68 -0.74 1.23
H 0.64 1.08 -1.05
H 0.81 2.41 0.12
H 1.80 0.94 1.76
H 2.34 0.10 0.31

Bond lengths, start to saddle to product (Å; atoms in order): O1–H8 0.96, 1.37, 2.46; C2–C3 1.53, 1.94, 3.43; N5–H8 2.80, 1.17, 1.01


N=NC(N)(S)C=S → N/N=C(/N)SC=S

12
reactant, positions in Å
N -0.05 0.32 1.96
N 0.55 0.69 0.94
C 0.31 -0.19 -0.23
N 1.38 0.05 -1.15
S 0.35 -1.98 0.15
C -1.10 0.11 -0.72
S -1.49 0.54 -2.22
H 0.16 1.02 2.68
H 1.04 -0.05 -2.10
H 1.70 1.00 -1.03
H -0.71 -1.97 0.98
H -1.85 -0.02 0.05

12
transition state, 19.1 kcal/mol above the reactant
N -0.00 -0.02 1.89
N 0.50 0.56 0.87
C 0.43 -0.22 -0.29
N 1.45 0.15 -1.20
S -0.06 -1.91 -0.19
C -1.11 0.03 -0.75
S -1.49 0.42 -2.27
H -0.11 0.52 2.73
H 1.22 -0.22 -2.12
H 1.50 1.16 -1.27
H -0.24 -1.03 1.80
H -1.78 0.08 0.11

12
product, -17.1 kcal/mol relative to the reactant
N -0.57 0.07 1.64
N 0.58 0.52 0.99
C 0.88 0.01 -0.13
N 2.09 0.31 -0.75
S -0.05 -1.24 -1.00
C -1.60 -0.44 -1.11
S -2.88 -1.11 -1.82
H -0.46 0.29 2.62
H 2.03 0.45 -1.74
H 2.59 1.05 -0.27
H -0.70 -0.93 1.53
H -1.61 0.54 -0.65

Bond lengths, start to saddle to product (Å; atoms in order): C3–C6 1.52, 1.63, 2.70; S5–H11 1.34, 2.19, 2.63; N1–H11 2.58, 1.04, 1.02; S5–C6 2.68, 2.27, 1.74